Calculated reactions, lowest barriers found (gas phase, electronic energies; products apart; machine-learned potential, ±0.015 eV)

From C[C@@H]1C=CCO[C@H]1C
* C=C/C=C/C.CC=O, Ea = 2.30 eV   ΔE 0.99 eV
* C=CCC(C)C(C)=O, Ea = 3.13 eV   ΔE -0.08 eV
* C/C=C(C)/C=C\CO, Ea = 3.30 eV   ΔE 0.63 eV
* C.C[C@@H]1[C@@H]2C=CO[C@H]12, Ea = 4.00 eV   ΔE 1.31 eV

* * *

From CC/N=C1\NC1N
* CC/N=C(\[NH-])C=[NH2+], Ea = 0.56 eV   ΔE -0.14 eV
* N=CN.[C-]#[N+]CC, Ea = 1.29 eV   ΔE -0.42 eV
* CC/N=C\C(=N)N, Ea = 2.73 eV   ΔE -1.23 eV